Computed reactions and their energies (gas phase, electronic energies; products apart; closed-shell steps only; machine-learned potential, ±2 kJ/mol)

reaction, reaction energy (kJ/mol)
C=CC(=N)C(N)CN>>C[C@H]1NC[C@H](N)C1=N  -54
C=CC(=N)C(N)CN>>C=C/C(N)=C(\N)CN  -3
C=CC(=N)C(N)CN>>CC=C=N.N=CCN  118
C=CC(=N)C(N)CN>>NC1=CCNCC1N  -53
C=CC(=N)C(N)CN>>C[C@H]1N[C@@H](CN)C1=N  30
C=CC(=N)C(N)CN>>C=CC(=N)C=N.CN  91
C/C=C1/SC[C@H]2B[C@@H]12>>C=CC1BS/C1=C/C  -102
C/C=C1/SC[C@H]2B[C@@H]12>>BC1=C/C(=C\C)SC1  -82
C/C=C1/SC[C@H]2B[C@@H]12>>CCc1c[bH-]cc[s+]1  -182